Computed activation energies (electronic energies, gas phase; relative to separate molecules; from a machine-learned potential)

reaction, barrier (kcal/mol)
C=C(C#N)C(C)CO>>C/C=C(\C)C#N.C=O  46.8 ± 0.6
C=C(C#N)C(C)CO>>C=C(C)C(=C)C#N.O  66.0 ± 0.6
C=C(C#N)C(C)CO>>C[C@@H]1COC[C@@H]1C#N  69.1 ± 0.6
C=C(C#N)C(C)CO>>C[C@@H]1CO[C@@]1(C)C#N  74.7 ± 0.6
C=C(C#N)C(C)CO>>CC1COCC1=C=N  78.4 ± 0.6
C=C(C#N)C(C)CO>>C=C(C#N)CC.C=O  94.4 ± 0.6
CC[C@@H](F)[C@@H](S)[C@](C)(N)O>>CC[C@@H](F)[C@@H](S)C(C)=O.N  41.9 ± 0.7
CC[C@@H](F)[C@@H](S)[C@](C)(N)O>>CC[C@@H](F)[C@@H](S)C(C)=N.O  53.5 ± 0.7
CC[C@@H](F)[C@@H](S)[C@](C)(N)O>>C/C=C\[C@@H](S)[C@](C)(N)O.F  54.0 ± 0.7
CC[C@@H](F)[C@@H](S)[C@](C)(N)O>>CC(N)O.CCC(F)C=S  67.0 ± 0.7
CC[C@@H](F)[C@@H](S)[C@](C)(N)O>>C.CC[C@@H](F)[C@@H](S)C(N)=O  79.5 ± 0.7
C=NCC(=O)C(C)(N)CC>>C#N.C=C(O)C(C)(N)CC  53.0 ± 0.8
C=NCC(=O)C(C)(N)CC>>CC[C@@](C)(N)[C@H]1C=NCO1  55.7 ± 0.7
C=NCC(=O)C(C)(N)CC>>C=[NH+]/C=C(\[O-])C(C)(N)CC  62.8 ± 0.7
C=NCC(=O)C(C)(N)CC>>CCC1(C)NN(C)CC1=O  79.4 ± 2.1
N#C/N=C/C=S.[S+]#C/[BH-]=[SiH]/Cl>>N=C=N/C=C/[S-].[S+]#CB=[SiH]Cl  36.6 ± 2.1
N#C/N=C/C=S.[S+]#C/[BH-]=[SiH]/Cl>>S=C/C=N/C1=[S+]C(=[BH-]/Cl)/[Si-]=[NH+]1  48.5 ± 0.8
C[Si@@H](O)[C@@](O)(S)CN=N>>C=NN.C[SiH](O)C(O)=S  39.8 ± 0.7
C[Si@@H](O)[C@@](O)(S)CN=N>>C[SiH](O)C(=S)CN=N.O  41.3 ± 0.6
C[Si@@H](O)[C@@](O)(S)CN=N>>C=NN.C[SiH](O)C(=O)S  44.3 ± 0.6
C[Si@@H](O)[C@@](O)(S)CN=N>>C[SiH](O)C(=O)CN=N.S  52.7 ± 0.6
C[C@@H]1[C@H]2O[C@]1(F)CS2>>C[C@@H]1C=[S+]C[C@]1([O-])F  35.0 ± 0.6
C[C@@H]1[C@H]2O[C@]1(F)CS2>>CC(C=O)/C(F)=C\S  53.5 ± 0.6
C[C@@H]1[C@H]2O[C@]1(F)CS2>>C[C-]1[C@H]2[OH+][C@]1(F)CS2  79.0 ± 0.6
C[SiH2]/C=N/P.OC1=CNC1>>C[SiH2][C@@H](NP)[C@H]1NCC1=O  11.1 ± 0.7
C[SiH2]/C=N/P.OC1=CNC1>>C[SiH2]C(N=P)C1(O)CNC1  20.3 ± 0.7
C[SiH2]/C=N/P.OC1=CNC1>>C[SiH2]CN(P)C1NCC1=O  23.8 ± 0.7
N#CC1=COC1O>>N#C/C(C=O)=C\O  12.0 ± 0.5
N#CC1=COC1O>>C#CC#N.O=CO  47.8 ± 0.5